Computed barriers for different R in [R]C#C with furan (addition) (electronic energies, gas phase; relative to separate molecules; lowest routes found; machine-learned potential, ±0.018 eV)

R = cyclopropyl: C#CC1CC1.c1ccoc1 → C(#CC1C=CCO1)C1CC1

R,barrier / eV,reaction energy / eV
chloro,2.04,-0.14
acetoxy,2.07,-0.14
cyclopropyl,2.11,-0.14
hydroxy,2.12,-0.12
isopropyl,2.13,-0.13